Computed activation energies (gas phase, no zero-point energy; closed-shell steps only; ±0.7 kcal/mol)

reactant: CC1C[BH2-][OH+]C1
product: CC(C)CBO
barrier: 62 kcal/mol

reactant: CC1C[BH2-][OH+]C1
product: C=[O+][BH2-]CCC
barrier: 81 kcal/mol

---

reactant: O=C1CC(N(O)[SiH2]O)=N1
product: C=C(N=C=O)N(O)[SiH2]O
barrier: 27 kcal/mol

reactant: O=C1CC(N(O)[SiH2]O)=N1
product: O=C1CC(N[SiH](O)O)=N1
barrier: 50 kcal/mol

---

reactant: N=C(O)C(N=C=O)OCBr
product: NC(=O)C(N=C=O)OCBr
barrier: 38 kcal/mol

reactant: N=C(O)C(N=C=O)OCBr
product: O=C1N=C(OCBr)C(O)N1
barrier: 51 kcal/mol

reactant: N=C(O)C(N=C=O)OCBr
product: N=C1OC(=O)NC1OCBr
barrier: 56 kcal/mol

reactant: N=C(O)C(N=C=O)OCBr
product: O=C1NC(=O)C(OCBr)N1
barrier: 58 kcal/mol

reactant: N=C(O)C(N=C=O)OCBr
product: N=C1OC(O)=NC1OCBr
barrier: 60 kcal/mol

reactant: N=C(O)C(N=C=O)OCBr
product: N#CC(N=C=O)OCBr.O
barrier: 68 kcal/mol

reactant: N=C(O)C(N=C=O)OCBr
product: N=C=O.O[C]/N=C/OCBr
barrier: 83 kcal/mol

reactant: N=C(O)C(N=C=O)OCBr
product: N=C=C(N=C=O)OCBr.O
barrier: 92 kcal/mol

---

reactant: CN1SCC(=O)C=C1F
product: C/N=C(\F)C=C=O.C=S
barrier: 50 kcal/mol

reactant: CN1SCC(=O)C=C1F
product: CN1SC=C(O)C=C1F
barrier: 57 kcal/mol

reactant: CN1SCC(=O)C=C1F
product: CN1SCC(O)=C=C1F
barrier: 68 kcal/mol

reactant: CN1SCC(=O)C=C1F
product: C[C@]1(F)[C@@H]2C(=O)CSN21
barrier: 68 kcal/mol

reactant: CN1SCC(=O)C=C1F
product: C/N=C(\F)CC(=O)C=S
barrier: 71 kcal/mol